Calculated barriers for different R in [R]CF with methylborane (gas phase, no zero-point energy; reactants and products apart; lowest routes found; machine-learned potential, ±0.5 kcal/mol)

R = isopropyl: BC.CC(C)CF → CBF.CC(C)C

| R | barrier (kcal/mol) | reaction energy (kcal/mol) |
|---|---|---|
| amino | 10 | -47 |
| 2-furyl | 27 | -60 |
| propynyl | 38 | -61 |
| tert-butyl | 39 | -56 |
| ethyl | 39 | -56 |
| isopropyl | 39 | -56 |
| oxiranyl | 41 | -59 |
| methyl | 42 | -56 |
| trifluoromethoxy | 43 | -53 |
| H | 44 | -62 |
| dihydroxyboryl | 45 | -58 |
| cyanomethyl | 46 | -59 |
| cyano | 47 | -66 |
| methoxycarbonyl | 47 | -62 |
| trifluoromethyl | 49 | -64 |
| difluoromethyl | 50 | -62 |